Isomers, calculated energies in kJ/mol (gas phase, no zero-point energy; best shapes found; from a machine-learned potential, ±2 kJ/mol)

CC(=O)C1=NCCN1  0
C=C(O)C1=NCCN1  32
C/C=N\C(=N)C(C)=O  56
C/C(O)=C1\N=CCN1  62
CC(=O)C(=N)N1CC1  126
C/C([O-])=C1\NCC=[NH+]1  149
C=N/C([NH+]=C)=C(\C)[O-]  164

---

C[C@@H]1COC(=O)[C@H](O)C1=N  0
C[C@H]1C(=N)[C@@H](O)[C@H](O)C1=O  47
C[C@H]1C(=N)[C@@H](O)C(=O)[C@@H]1O  54
C[C@H]1C(=N)[C@@H](O)[C@]2(O)O[C@H]12  120

---

CSC1(CCCl)CS1  0
CS/C(=C/CCl)CS  12
C[SH+]/C(=C/CCl)[CH-]S  271

---

C/C(F)=C/N/N=C(/C)S  0
C/C(F)=C/N=N/C(C)S  27
C[C@H](S)N1N=C[C@@]1(C)F  70
C/C(F)=C/NN1SC1C  90
CC(F)=C=NNC(C)S  101

---

C=CC(Cl)=C=CCl  0
C=C(C#CCl)CCl  19
ClC#CC1(Cl)CC1  63
ClC(Cl)=C=C1CC1  84
Cl[C]C(Cl)=C1CC1  232

---

CCC(C)(C)SSCB(O)O  0
CC(C)(C)CSSCB(O)O  3
CSSCC(C)(C)CB(O)O  18
CC(C)(C)SCSCB(O)O  48

---

COC1=CCC(C)=C1[SiH3]  0
COC1=C([SiH3])C(C)=CC1  12
C=C1CCC(OC)=C1[SiH3]  16
COC1=C([SiH3])C(C)C=C1  19

---

CC1=CC(Br)CCO1  0
CC1(O)CC=C(Br)C1  5
C=C1C[C@H](Br)[C@H](C)O1  23
C=CC(Br)CC(C)=O  26
C=C1CC(Br)CCO1  30
C=CC(Br)/C=C(/C)O  61
C=CC(Br)/C=C(\C)O  69

---

C=c1oc[n+](C)/c1=C/[O-]  0
C=C1OCN(C)C1=C=O  18
CN1COC2=C1C(=O)C2  62

---

CCSC(C)(N)CSC  0
CC[NH2+]C(C)([S-])CSC  73
CCSC(C)([NH3+])[CH-]SC  242